Calculated reactions (gas phase, no zero-point energy; relative to separate molecules; from a machine-learned potential)

C[C:2](c1ccc(C(F)(F)F)cc1)=[CH2:1].[PH3:3] → C[CH:2](c1ccc(C(F)(F)F)cc1)[CH2:1][PH2:3] (addition): broken P3-H4; formed C1-P3, C2-H4; barrier 211 ± 4 kJ/mol, ΔE -92 ± 4 kJ/mol

C=C(C)c1ccc(C(F)(F)F)[cH:2][cH:1]1.[PH3:3] → C=C(C)C1=CC=C(C(F)(F)F)[CH2:2][CH:1]1[PH2:3] (addition): broken P3-H4; formed C1-P3, C2-H4; barrier 233 ± 9 kJ/mol, ΔE 19 ± 4 kJ/mol

CC[C:2](C)=[CH2:1].[PH3:3] → CC[C:2](C)([CH3:1])[PH2:3] (addition): broken P3-H4; formed C1-H4, C2-P3; barrier 188 ± 2 kJ/mol, ΔE -95 ± 2 kJ/mol

CC[C:2](C)=[CH2:1].[PH3:3] → CC[CH:2](C)[CH2:1][PH2:3] (addition): broken P3-H4; formed C1-P3, C2-H4; barrier 205 ± 2 kJ/mol, ΔE -92 ± 2 kJ/mol